Isomers by computed energy, kcal/mol (gas phase, no zero-point energy; best shapes found; from a machine-learned potential, ±0.6 kcal/mol)

| isomer | energy |
|---|---|
| CC(C)(C#N)C(=O)O | 0.0 |
| CC(C)=C=NC(=O)O | 26.2 |
| CC1(C(=O)O)CC1=N | 34.3 |